Calculated reaction energies (electronic energies, gas phase; reactants and products apart; closed-shell steps only; from a machine-learned potential, ±0.6 kcal/mol)

reaction, reaction energy (kcal/mol)
NSCCl.S=CC#CCl>>NSC(Cl)C(Cl)=C=CS  -29
C=C[C@H](Cl)C[C@@H](C)CCO>>C/C=C/Cl.C=C(C)CCO  20
C=C[C@H](Cl)C[C@@H](C)CCO>>C/C=C\Cl.C=C(C)CCO  20
C=C[C@H](Cl)C[C@@H](C)CCO>>C=C=CCC(C)CCO.Cl  30
C=C[C@H](Cl)C[C@@H](C)CCO>>C=C[C@H](C)C[C@@H](Cl)C=C.O  11
C=C[C@H](Cl)C[C@@H](C)CCO>>C=CC(Cl)CC(C)C.C=O  17
C=C[C@H](Cl)C[C@@H](C)CCO>>C[C@@H]1C[C@@H](CCO)C[C@H]1Cl  -19
C=C[C@H](Cl)C[C@@H](C)CCO>>C[C@]1(CCO)CC[C@H](Cl)C1  -17
CC(=N)CSC(C)C>>C=C(C)N.CC(C)=S  21
CC(=N)CSC(C)C>>C/C(N)=C/SC(C)C  -1
CC(=N)CSC(C)C>>CC#N.CSC(C)C  7
CC(=N)CSC(C)C>>C.CC(C)SCC#N  7
CC=C1CC1>>CC1=CC1C  12
CC=C1CC1>>C=C/C=C/C  -20
CC=C1CC1>>C=C/C=C\C  -19
CCN(C)CCC#N>>C=CC#N.CCNC  20
CCN(C)CCC#N>>CC1C(=N)CCN1C  -4
CCN(C)CCC#N>>CCN1CCC(=N)C1  -2
CCC(C)(F)CC=O>>CC/C(C)=C/C=O.F  13
CCC(C)(F)CC=O>>C/C=C(\C)CC=O.F  16
CCC(C)(F)CC=O>>C=C(CC)CC=O.F  18
CCC(C)(F)CC=O>>C/C=C(\C)F.C=CO  33
CCC(C)(F)CC=O>>C=C(F)CC.C=CO  34
CCC(C)(F)CC=O>>CCC(C)(F)/C=C/O  8
CCC(C)(F)CC=O>>CCC(C)(F)/C=C\O  6
CCC(C)(F)CC=O>>C[C@]1(F)CC[C@@H](O)C1  -5
CCC(S)(CN)P(C)C>>CCC(N)(CS)P(C)C  2
CCC(S)(CN)P(C)C>>CC/C(=C/N)P(C)C.S  13
CCC(S)(CN)P(C)C>>CCC(=S)P(C)C.CN  18
C#CCF.C#CN=C>>FCC1=CCN=C=C1  -42
C#CCF.C#CN=C>>C=C=NCC#CCF  -39